Calculated reactions, lowest barriers found (electronic energies, gas phase; products apart; machine-learned potential, ±3 kJ/mol)

Reactant: C[C@H](N)C(=O)[C@H](P)C=O
Product: C[C@H](N)C(=O)[C@@H]1P[C@H]1O
Barrier: 196 kJ/mol
Reaction energy: 24 kJ/mol

Reactant: C[C@H](N)C(=O)[C@H](P)C=O
Product: C[C@H](N)[C@@]1(O)P[C@@H]1C=O
Barrier: 210 kJ/mol
Reaction energy: 26 kJ/mol

Reactant: C[C@H](N)C(=O)[C@H](P)C=O
Product: CC(N)/C(O)=C(/P)C=O
Barrier: 239 kJ/mol
Reaction energy: 19 kJ/mol

Reactant: C[C@H](N)C(=O)[C@H](P)C=O
Product: C=O.CC(N)C(=O)C=P
Barrier: 245 kJ/mol
Reaction energy: 132 kJ/mol

Reactant: C[C@H](N)C(=O)[C@H](P)C=O
Product: CC(N)C(=O)/C(P)=C/O
Barrier: 252 kJ/mol
Reaction energy: 12 kJ/mol

Reactant: C[C@H](N)C(=O)[C@H](P)C=O
Product: C/C(N)=C(\O)C(P)C=O
Barrier: 306 kJ/mol
Reaction energy: 37 kJ/mol